[1,5] hydrogen shift, calculated (gas phase, electronic energies; closed-shell steps only)

(reaction energy; kcal/mol)
- BC#C/C(=C/C)NN → B=C=C=C(CC)NN: 25 ± 1
- C=C(CC)C1=C(O)NC1 → CC/C(C)=C1\CNC1=O: -28 ± 1
- C=C=C/C(O)=C\C(C)=O → C=C=CC(=O)/C=C(\C)O: 1 ± 1
- C=C/C(F)=C(\S)CC → C/C=C(/F)C(=S)CC: -1 ± 1
- O=N/C(C#CF)=C(/O)NO → O=NC(=C=CF)C(=O)NO: -16 ± 1
- C=C/C=C(/CO)CC=S → C/C=C\C(=C/C=S)CO: -4 ± 1
- COBOCC=C=C(N)N=O → COBOCC#C/C(N)=N\O: -11 ± 1
- C/N=C(C)/C=C\N → CN/C(C)=C\C=N: 0 ± 1
- C=C(/C=C\N)NC → CN/C(C)=C/C=N: -2 ± 1
- FC1=C([SiH3])C2CC=C12 → FC1=C2CCC2C1=[SiH2]: 6 ± 1
- O=C1C=PC1 → OC1=CP=C1: 37 ± 2
- CN[C@H]1C=C(S)[C@H](O)C1 → C[NH2+][C@H]1C=C([S-])[C@H](O)C1: 21 ± 1
- C/C(C#N)=C/C=C(\C)CN → C=C(/C=C\C(C)C#N)CN: 10 ± 1
- C=C(C)C(CC)(NO)C(=C)S → C=C(C)C(CC)(N[O-])C(C)=[SH+]: 26 ± 1
- N/C=C1/CSC(S)=C1Cl → NCC1=C(Cl)C(=S)SC1: -8 ± 1
- C[C@H]1C[C@H](Cl)N=C1C=S → CC1CC(Cl)=N/C1=C\S: -4 ± 1